Computed reactions, easiest found (gas phase, no zero-point energy; products apart; closed-shell steps only; machine-learned potential)

product, barrier, reaction energy (kJ/mol)

From CCC(OC)OC
C/C=C\OC.CO	277 ± 1	88 ± 1
C/C=C/OC.CO	280 ± 1	82 ± 1
CCC=O.COC	319 ± 1	45 ± 1
C.CCC(=O)OC	408 ± 1	-88 ± 1
COCC(C)OC	446 ± 1	27 ± 1

From COC(CC1CCC1)OC
COC.O=CCC1CCC1	318 ± 2	46 ± 2
C=C(CC)CC(OC)OC	335 ± 9	-23 ± 2

From C#CCC(Cl)(OC)OC
C#CC=C(OC)OC.Cl	108 ± 3	73 ± 3
C#CCC(=O)OC.CCl	270 ± 3	-35 ± 3
C#CCC(=O)Cl.COC	290 ± 3	35 ± 3
COC(=O)CC1=CC1.Cl	295 ± 3	8 ± 3
CO/C=C1/CC1(Cl)OC	342 ± 3	45 ± 3

From CCC(OC)(OC)Oc1ccccc1
CC[C@]1(OC)OC[C@@]2(C=CC=CC2)O1	471 ± 3	44 ± 2